Computed reactant, transition state and product (electronic energies, gas phase; ±0.6 kcal/mol)

C=C=C1[SiH2]CSC1=S → C=C1SC2=C1[SiH2]CS2 (ring closure (ring of 4))

Start (Å)
C -0.134 -2.919 0.415
C 0.079 -1.648 0.226
C 0.272 -0.362 0.032
Si -0.674 0.710 -1.155
C -0.430 2.328 -0.234
S 1.115 2.133 0.701
C 1.277 0.397 0.815
S 2.492 -0.239 1.699
H 0.437 -3.659 -0.129
H -0.872 -3.256 1.129
H -2.085 0.313 -1.300
H -0.026 0.770 -2.478
H -1.244 2.539 0.456
H -0.301 3.179 -0.900

Saddle point (Å), 24 kcal/mol above the start
C 0.129 -2.879 0.559
C 0.450 -1.630 0.309
C 0.232 -0.326 -0.066
Si -0.800 0.710 -1.182
C -0.471 2.325 -0.241
S 1.088 2.144 0.686
C 1.171 0.422 0.663
S 2.313 -0.580 1.404
H 0.878 -3.645 0.681
H -0.916 -3.140 0.673
H -2.238 0.386 -1.207
H -0.299 0.786 -2.568
H -1.272 2.532 0.466
H -0.359 3.185 -0.899

Product (Å), -2 kcal/mol from the start
C 0.568 -2.875 0.162
C 0.764 -1.588 0.431
C 0.155 -0.311 0.053
Si -1.091 0.677 -0.849
C -0.478 2.379 -0.238
S 0.953 2.191 0.886
C 0.997 0.476 0.784
S 2.010 -0.796 1.485
H 1.194 -3.642 0.593
H -0.231 -3.173 -0.501
H -2.493 0.448 -0.445
H -1.025 0.594 -2.322
H -1.257 2.906 0.309
H -0.160 3.004 -1.071

Changing bonds at start, saddle and product (Å; atoms numbered as listed): C2–S8 3.16, 2.40, 1.81


CN(C=S)SS → CN1C(S)S1=S

Start (Å)
C -1.332 0.004 0.559
N -0.141 -0.435 -0.158
C 0.114 -0.009 -1.424
S -0.853 0.934 -2.336
S 1.076 -1.245 0.688
S 2.091 0.203 1.718
H -1.191 1.013 0.947
H -1.509 -0.686 1.377
H -2.173 0.010 -0.129
H 1.063 -0.387 -1.794
H 2.976 0.540 0.767

Saddle point (Å), 29 kcal/mol above the start
C -1.238 -0.217 0.677
N -0.255 -0.954 -0.107
C 0.382 -0.319 -1.206
S 0.503 1.348 -1.466
S 1.396 -0.991 0.503
S 1.852 0.756 1.307
H -0.865 0.747 1.028
H -1.516 -0.835 1.526
H -2.103 -0.054 0.038
H 0.674 -1.002 -1.992
H 1.296 1.464 -0.093

Product (Å), 24 kcal/mol from the start
C -1.212 -0.209 0.702
N -0.289 -1.029 -0.071
C 0.488 -0.404 -1.109
S 0.466 1.304 -1.515
S 1.446 -0.949 0.400
S 1.908 0.620 1.442
H -0.723 0.646 1.177
H -1.662 -0.839 1.463
H -1.978 0.157 0.021
H 0.655 -1.041 -1.967
H 1.023 1.688 -0.326

Changing bonds at start, saddle and product (Å; atoms numbered as listed): S6–H11 1.34, 1.66, 2.25; C3–S5 2.63, 2.10, 1.87; S4–H11 4.94, 1.59, 1.37


O=C(O)/C=C/C(O)[SiH3] → O/C=C\C=C(\O)O[SiH3] ([1,5] shift of a group)

Start (Å)
C -0.196 1.110 0.618
C -0.584 -0.103 0.219
C -0.492 -0.615 -1.174
O -0.108 0.368 -2.132
C -0.301 1.479 2.042
O -0.731 0.782 2.927
O 0.156 2.730 2.261
Si 0.688 -2.102 -1.290
H 0.182 1.854 -0.067
H -0.968 -0.787 0.969
H -1.484 -0.956 -1.484
H 0.796 0.638 -1.944
H 0.058 2.887 3.209
H 0.388 -3.099 -0.246
H 0.571 -2.710 -2.627
H 2.052 -1.567 -1.099

Saddle point (Å), 40 kcal/mol above the start
C -0.221 1.139 0.315
C -0.927 0.004 -0.199
C -1.005 -0.288 -1.558
O -0.317 0.404 -2.466
C 0.385 0.942 1.565
O 0.463 -0.167 2.115
O 0.931 2.036 2.153
Si 0.446 -1.604 -0.233
H -0.167 2.077 -0.217
H -1.614 -0.548 0.441
H -1.675 -1.021 -1.983
H 0.226 1.051 -1.987
H 1.330 1.710 2.967
H -0.039 -2.476 0.835
H 0.467 -2.405 -1.480
H 1.741 -0.944 -0.086

Product (Å), -4 kcal/mol from the start
C -0.206 1.028 0.019
C -1.016 0.144 -0.802
C -1.336 0.381 -2.081
O -0.911 1.434 -2.831
C 0.334 0.676 1.193
O 0.282 -0.559 1.746
O 0.979 1.573 1.973
Si 0.950 -1.923 1.071
H -0.067 2.063 -0.262
H -1.431 -0.746 -0.355
H -1.990 -0.269 -2.642
H -0.256 1.927 -2.331
H 1.259 1.111 2.767
H 1.293 -2.782 2.211
H -0.010 -2.614 0.199
H 2.148 -1.535 0.309

Changing bonds at start, saddle and product (Å; atoms numbered as listed): C3–Si8 1.90, 2.37, 4.52; O6–Si8 5.30, 2.75, 1.66